Calculated start, saddle point and product (gas phase, no zero-point energy; from a machine-learned potential, ±2 kJ/mol)

CCC(Cl)(NS)OC → CC/C(=N/S)OC.Cl (loss of hydrogen chloride)

Start (Å)
C 0.37 0.45 2.17
C -0.40 0.52 0.86
C 0.26 -0.21 -0.31
Cl 1.83 0.79 -0.72
N 0.61 -1.54 0.05
S 1.38 -2.50 -1.13
O -0.50 -0.28 -1.44
C -1.03 0.94 -1.94
H 0.39 -0.56 2.58
H -0.12 1.08 2.92
H 1.39 0.80 2.04
H -0.53 1.56 0.57
H -1.39 0.07 0.97
H 1.12 -1.57 0.91
H 0.32 -3.25 -1.43
H -1.83 1.31 -1.31
H -0.24 1.69 -2.03
H -1.42 0.70 -2.93

Saddle point (Å), 68 kJ/mol above the start
C 0.22 0.34 2.11
C -0.33 0.64 0.73
C 0.00 -0.36 -0.32
Cl 2.76 0.83 -0.12
N 0.85 -1.33 -0.08
S 1.51 -2.29 -1.34
O -0.59 -0.36 -1.47
C -1.42 0.76 -1.84
H -0.10 -0.64 2.47
H -0.14 1.08 2.81
H 1.31 0.40 2.10
H 0.08 1.59 0.37
H -1.42 0.73 0.76
H 1.55 -1.05 0.61
H 0.75 -3.36 -1.08
H -2.31 0.78 -1.23
H -0.85 1.68 -1.76
H -1.67 0.57 -2.88

Product (Å), -2 kJ/mol from the start
C -0.31 0.23 1.85
C 0.05 0.89 0.52
C 0.33 -0.13 -0.54
Cl 3.74 0.78 1.00
N 1.53 -0.50 -0.76
S 1.93 -1.70 -1.88
O -0.69 -0.72 -1.20
C -1.99 -0.16 -1.12
H -1.17 -0.43 1.76
H -0.53 0.98 2.60
H 0.53 -0.37 2.21
H 0.96 1.48 0.65
H -0.74 1.57 0.20
H 2.85 0.20 0.22
H 0.71 -2.03 -2.33
H -2.35 -0.11 -0.10
H -2.01 0.83 -1.57
H -2.63 -0.83 -1.70

Changing bonds at start, saddle and product (Å; atoms numbered as listed): C3–Cl4 1.90, 3.02, 3.85; N5–H14 1.01, 1.02, 1.79; Cl4–H14 2.95, 2.35, 1.32